Calculated reaction path (gas phase, electronic energies; ±3 kJ/mol)

N/C=C/CCc1ccccc1 → [NH3+]/C=[C-]/CCc1ccccc1 ([1,3] hydrogen shift)

Reactant (Å):
C -2.12 0.65 -2.42
C -2.34 0.00 -1.27
C -1.30 -0.29 -0.23
N -3.06 0.82 -3.45
C 0.08 0.29 -0.50
C 1.05 -0.03 0.60
C 1.06 0.72 1.78
C 1.92 0.40 2.82
C 2.79 -0.68 2.71
C 2.78 -1.44 1.54
C 1.92 -1.12 0.50
H -1.13 1.03 -2.67
H -3.34 -0.37 -1.08
H -1.20 -1.38 -0.11
H -1.65 0.07 0.74
H -4.01 0.66 -3.15
H -2.98 1.69 -3.93
H 0.47 -0.10 -1.45
H 0.00 1.38 -0.61
H 0.39 1.57 1.87
H 1.92 1.00 3.72
H 3.46 -0.92 3.52
H 3.45 -2.28 1.45
H 1.92 -1.71 -0.40

Transition state (Å), 302 kJ/mol above it:
C -2.06 0.81 -2.33
C -2.16 -0.17 -1.42
C -1.12 -0.50 -0.40
N -3.34 0.76 -3.09
C 0.18 0.30 -0.48
C 1.10 -0.01 0.67
C 1.08 0.77 1.82
C 1.88 0.45 2.92
C 2.72 -0.66 2.87
C 2.75 -1.45 1.72
C 1.94 -1.12 0.63
H -1.33 1.56 -2.61
H -3.52 -0.13 -2.32
H -0.90 -1.57 -0.46
H -1.57 -0.36 0.59
H -3.93 1.58 -2.98
H -3.26 0.52 -4.07
H 0.68 0.08 -1.43
H -0.05 1.37 -0.47
H 0.43 1.63 1.87
H 1.85 1.07 3.80
H 3.34 -0.91 3.71
H 3.39 -2.31 1.67
H 1.97 -1.74 -0.26

Product (Å), at 283 kJ/mol:
C -2.09 0.62 -2.25
C -2.24 -0.31 -1.32
C -1.17 -0.53 -0.29
N -3.30 0.69 -3.18
C 0.11 0.31 -0.41
C 1.08 0.02 0.70
C 1.09 0.79 1.86
C 1.95 0.50 2.91
C 2.81 -0.58 2.83
C 2.81 -1.37 1.68
C 1.95 -1.07 0.63
H -1.35 1.35 -2.54
H -3.86 -0.07 -2.76
H -0.91 -1.59 -0.30
H -1.61 -0.37 0.70
H -3.80 1.57 -3.13
H -3.09 0.48 -4.15
H 0.58 0.11 -1.37
H -0.15 1.37 -0.39
H 0.42 1.64 1.93
H 1.95 1.12 3.80
H 3.49 -0.81 3.64
H 3.48 -2.21 1.60
H 1.95 -1.69 -0.26

Bond lengths, start to saddle to product (Å; atoms in order): C2–H13 1.09, 1.63, 2.18; N4–H13 2.66, 1.19, 1.03


O=[N+]([O-])C/C=C/CF → C=CC(CF)ON=O ([2,3] sigmatropic shift)

Reactant (Å):
C -0.81 -0.46 -0.59
C -0.14 0.24 0.32
C 0.78 1.36 -0.05
C -1.75 -1.57 -0.26
F -1.84 -1.76 1.10
N 2.20 1.05 0.36
O 2.82 1.94 0.91
O 2.63 -0.06 0.09
H -0.68 -0.25 -1.65
H -0.26 0.02 1.37
H 0.82 1.50 -1.13
H 0.54 2.29 0.45
H -1.40 -2.50 -0.71
H -2.75 -1.36 -0.64

Transition state (Å), 168 kJ/mol above it:
C -0.54 -0.29 -0.46
C -0.66 0.74 0.47
C 0.04 1.88 0.17
C -0.99 -1.68 -0.21
F -1.23 -1.90 1.13
N 1.92 0.56 -0.04
O 3.12 0.75 0.05
O 1.47 -0.58 -0.31
H -0.40 -0.04 -1.50
H -0.93 0.50 1.49
H 0.26 2.14 -0.85
H 0.26 2.63 0.92
H -0.23 -2.38 -0.54
H -1.92 -1.87 -0.75

Product (Å), at 9 kJ/mol:
C 0.11 -0.26 -0.28
C -0.46 0.78 0.63
C -0.83 1.99 0.20
C -0.74 -1.50 -0.36
F -1.00 -1.99 0.90
N 2.41 0.15 -0.40
O 3.47 -0.13 -0.00
O 1.41 -0.67 0.20
H 0.23 0.15 -1.29
H -0.57 0.50 1.67
H -0.72 2.27 -0.83
H -1.25 2.72 0.88
H -0.22 -2.28 -0.92
H -1.69 -1.26 -0.84

Bond lengths, start to saddle to product (Å; atoms in order): C3–N6 1.51, 2.31, 3.77; C1–O8 3.53, 2.04, 1.44


C#CC/C=C/O[N+](=O)[O-] → C#CCC(C=O)ON=O ([2,3] sigmatropic shift)

Reactant (Å):
C -0.17 -0.97 -0.03
C 0.36 0.17 0.38
C 0.57 1.33 -0.55
O -0.46 -1.94 0.92
N -0.13 -3.26 0.48
O -0.43 -4.09 1.28
O 0.39 -3.37 -0.60
C -0.18 2.52 -0.12
C -0.80 3.48 0.26
H -0.48 -1.19 -1.04
H 0.63 0.29 1.42
H 1.63 1.58 -0.59
H 0.27 1.06 -1.56
H -1.35 4.32 0.58

Transition state (Å), 87 kJ/mol above it:
C -1.26 -0.99 0.14
C -0.20 -0.09 0.41
C 0.37 0.83 -0.62
O -1.57 -1.85 0.96
N 0.76 -2.72 0.69
O 1.32 -3.77 0.82
O 1.25 -1.69 0.22
C 0.06 2.22 -0.30
C -0.24 3.35 -0.02
H -1.69 -1.00 -0.87
H 0.10 0.03 1.44
H 1.46 0.69 -0.64
H -0.01 0.57 -1.61
H -0.49 4.36 0.22

Product (Å), at -141 kJ/mol:
C -1.31 -0.73 0.05
C 0.16 -0.47 0.28
C 0.64 0.75 -0.51
O -2.16 -0.55 0.89
N 0.99 -2.62 0.76
O 1.56 -3.54 0.34
O 0.91 -1.58 -0.24
C -0.05 1.97 -0.08
C -0.65 2.94 0.28
H -1.57 -1.10 -0.96
H 0.35 -0.36 1.35
H 1.71 0.85 -0.36
H 0.47 0.57 -1.57
H -1.18 3.81 0.60

Changing bonds at start, saddle and product (Å; atoms numbered as listed): O4–N5 1.43, 2.50, 3.76; C2–O7 3.68, 2.17, 1.43